Calculated relative energies of isomers, kJ/mol (electronic energies, gas phase; best shapes found; from a machine-learned potential, ±3 kJ/mol)

CCCC1=C(O)NC(Cl)C1  0
CCCC(=C=O)CC(N)Cl  42
CCC[C@@]1(C=O)C[C@]1(N)Cl  67

---

CC(C)(C)/C(=C/N[SiH3])CF  0
CC(C)(C)C(CF)C(=N)[SiH3]  64
CC(C)(C)/C(CF)=C(/N)[SiH3]  74
CC(C)(C)/C(CF)=C(/[NH3+])[SiH2-]  282